Computed barriers and reaction energies (gas phase, electronic energies; products apart; closed-shell steps only)

reactant: CC1C[C:1](N)=C[O:2][N:3](CBr)O1
product: C[C@H]1C[C@@:1](N)(C=[O:2])[N:3](CBr)O1
bonds: broken O2–N3; formed C1–N3
barrier: 13.1 ± 2.2 kcal/mol
reaction energy: -35.2 ± 0.8 kcal/mol

reactant: CC1C[C:1](N)=C[O:2][N:3]([CH2:4][Br:5])O1
product: C[C@@H](C[C@@:1](N)(C=[O:2])[Br:5])O[N:3]=[CH2:4]
bonds: broken O2–N3, C4–Br5; formed C1–Br5
barrier: 26.4 ± 0.8 kcal/mol
reaction energy: -37.1 ± 0.8 kcal/mol

reactant: C[CH:1]1C[C:2](N)=C[O:3][N:4](CBr)[O:5]1
product: BrC[N:4]=[O:5].C[C@H:1]1C[C@@:2]1(N)C=[O:3]
bonds: broken C1–O5, O3–N4; formed C1–C2
barrier: 50.0 ± 2.1 kcal/mol
reaction energy: 6.5 ± 0.8 kcal/mol

---

reactant: C[C:1](CO)([OH:2])[CH2:3][F:4]
product: C[C:1](CO)([CH2:3][OH:2])[F:4]
bonds: broken C1–O2, C3–F4; formed C1–F4, O2–C3
barrier: 64.7 ± 0.5 kcal/mol
reaction energy: -0.2 ± 0.5 kcal/mol

reactant: OC[C:2](CF)([CH3:1])[OH:3]
product: OC[C:2](CF)=[CH2:1].[OH2:3]
bonds: broken C1–H4, C2–O3; formed O3–H4
barrier: 75.6 ± 0.5 kcal/mol
reaction energy: 19.5 ± 0.5 kcal/mol

reactant: C[C:1](CF)([OH:2])[CH2:3]O
product: C/[C:1](CF)=[CH:3]\O.[OH2:2]
bonds: broken C1–O2, C3–H4; formed O2–H4
barrier: 75.9 ± 0.5 kcal/mol
reaction energy: 13.2 ± 0.5 kcal/mol

reactant: OC[C:2](CF)([CH3:1])[OH:3]
product: OC[C:2](CF)=[O:3].[CH4:1]
bonds: broken C1–C2, O3–H4; formed C1–H4
barrier: 89.8 ± 0.5 kcal/mol
reaction energy: 12.7 ± 0.5 kcal/mol

reactant: C[C:1](CO)([OH:2])[CH2:3]F
product: C[C:1](CO)=[O:2].F[CH3:3]
bonds: broken C1–C3, O2–H4; formed C3–H4
barrier: 91.8 ± 0.5 kcal/mol
reaction energy: 13.6 ± 0.5 kcal/mol

reactant: C[C:1](CF)([OH:2])[CH2:3]O
product: C[C:1](CF)=[O:2].O[CH3:3]
bonds: broken C1–C3, O2–H4; formed C3–H4
barrier: 99.3 ± 0.5 kcal/mol
reaction energy: 17.9 ± 0.5 kcal/mol

---

reactant: CC[C:1]1(N=[S:2])C(=O)O[CH2:4][O:3]1
product: CC/[C:1](=N/[SH:2])C(=O)O[CH:4]=[O:3]
bonds: broken C1–O3, C4–H5; formed S2–H5
barrier: 32.9 ± 2.1 kcal/mol
reaction energy: -18.8 ± 2.1 kcal/mol

reactant: CCC1([N:1]=S)O[CH2:2]OC1=O
product: CCC1([NH:1][S-])O[CH:2]=[O+]C1=O
bonds: broken C2–H3; formed N1–H3
barrier: 42.6 ± 2.1 kcal/mol
reaction energy: 23.9 ± 2.1 kcal/mol

reactant: CC[C:1]1(N=[S:2])OCO[C:3]1=O
product: CC[C:1]1=N[S:2][C:3](=O)OCO1
bonds: broken C1–C3; formed S2–C3
barrier: 48.3 ± 2.1 kcal/mol
reaction energy: -23.6 ± 2.1 kcal/mol

reactant: CC[C:1]1(N=[S:2])C(=O)OC[O:3]1
product: CC[C:1]1=N[S:2][O:3]COC1=O
bonds: broken C1–O3; formed S2–O3
barrier: 48.9 ± 2.1 kcal/mol
reaction energy: -10.8 ± 2.1 kcal/mol

reactant: CCC1(N=S)O[CH2:1][O:2][C:3]1=O
product: CCC(N=S)(O[CH:1]=[O:2])[CH:3]=O
bonds: broken C1–H4, O2–C3; formed C3–H4
barrier: 77.1 ± 2.1 kcal/mol
reaction energy: 6.8 ± 2.1 kcal/mol